Calculated relative energies of isomers, kcal/mol (gas phase, electronic energies; best shapes found; from a machine-learned potential, ±0.5 kcal/mol)

isomer,energy
CCCC(O)(Br)NC(C)=O,0
CCC/C(O)=N\C(C)(O)Br,15
CCCC(O)(Br)/N=C(\C)O,15

isomer,energy
C=C(C=O)CC=O,0
C=CC(=C)OC=O,2
C=C1CC1OC=O,23
O=COCC1=CC1,35